Calculated reactions, lowest barriers found (gas phase, electronic energies; reactants and products apart; closed-shell steps only; from a machine-learned potential, ±3 kJ/mol)

Start: C=C1CN(N)CC(O)(Br)C1

| product | barrier (kJ/mol) | reaction energy (kJ/mol) | kind |
|---|---|---|---|
| Br.C=C1CC(=O)CN(N)C1 | 127 | 57 | loss of hydrogen bromide |
| C=C(C)CN(N)CC(=O)Br | 182 | 27 |  |

Start: CNC1(F)CCO/C1=N/OC

| product | barrier (kJ/mol) | reaction energy (kJ/mol) | kind |
|---|---|---|---|
| C/N=C1/CCO/C1=N/OC.F | 195 | 70 | loss of hydrogen fluoride |
| C/N=C(\F)CCO/C=N/OC | 338 | 36 |  |

Start: CNC=C=CNN

| product | barrier (kJ/mol) | reaction energy (kJ/mol) | kind |
|---|---|---|---|
| CN/C=C\C=N\N | 198 | -109 | [1,3] hydrogen shift |
| C#CCNN.C=N | 227 | 96 |  |

Start: S[C@@H]1NN2C=CN=C[C@H]2O1

| product | barrier (kJ/mol) | reaction energy (kJ/mol) | kind |
|---|---|---|---|
| OC1C=NC=CN1NC=S | 146 | -25 |  |
| SC1NN2CC=NC=C2O1 | 222 | 8 | [1,5] hydrogen shift |
| S[C@@H]1NN2[C@@H]3C=NC[C@@]32O1 | 289 | 64 |  |

Start: N[C@@H](O)[C@@H]1C[C@H](O)C(=O)N1

| product | barrier (kJ/mol) | reaction energy (kJ/mol) | kind |
|---|---|---|---|
| N[C@@H](O)[C@@H]1C[C@@H]2O[C@]2(O)N1 | 205 | 146 |  |
| N=C[C@@H]1C[C@H](O)C(=O)N1.O | 238 | 64 | loss of water |
| N=C(O)C(O)C/C=C(/N)O | 356 | 81 |  |
| N[C@@H](O)[C@@H]1CC(O)=C(O)N1 | 371 | 122 | [1,3] hydrogen shift |

Start: CN1CC[SiH2]1.N[C@@H]1N[C@H]1SS

| product | barrier (kJ/mol) | reaction energy (kJ/mol) | kind |
|---|---|---|---|
| CN1CC[Si@@H]1N[C@H](CN)SS | 70 | -260 |  |
| CN1CC[C@@H](N)[C@H](SS)N[SiH2]1 | 130 | -272 |  |
| CN1CC[Si@@H]1N[C@@H](N)CSS | 176 | -260 |  |